Isomers by computed energy, eV (gas phase, no zero-point energy; best shapes found)

isomer,energy
O=C(O)[C@H]1OCC[C@H]1C1CC1,0.00
O=C(O)/C=C(\CCO)C1CC1,0.11 ± 0.02
OC/C=C(\C=C(O)O)C1CC1,1.09 ± 0.02

isomer,energy
CC(=O)OC1C=CCC1,0.00
C=C/C=C\COC(C)=O,0.73 ± 0.02
CC(=O)O/C=C/C1CC1,1.10 ± 0.02
CC(=O)C(C=O)C1CC1,1.18 ± 0.02
C=C(O)O/C=C/C1CC1,2.23 ± 0.02

isomer,energy
C[C@H]1CCCC[C@@]1(N)Cl,0.00
C[C@H]1CCC[C@]1(Cl)CN,0.44 ± 0.03
C[C@]1(Cl)CCC[C@H]1CN,0.48 ± 0.03
CCC/C(C)=C(\Cl)CN,1.21 ± 0.03

isomer,energy
C/C(=C(/O)N=O)C1CNCN1,0.00
C=C1[C@H](NC)CN[C@]1(O)N=O,0.25 ± 0.03
CNC(C=N)/C(C)=C(\O)N=O,0.32 ± 0.03
CN[C@H]1[C@@H](N)[C@@]1(C)C(=O)N=O,0.86 ± 0.09
C/[NH+]=C(/C=N)C(C)/C(O)=N/[O-],1.38 ± 0.09